Loss of carbon dioxide, calculated reaction energy and barrier (electronic energies, gas phase; products apart; closed-shell steps only; from a machine-learned potential, ±0.6 kcal/mol)

reaction energy, barrier in kcal/mol
- C=C(C)C(C)(S)C(=O)O → CC(C)=C(C)S.O=C=O: -10, 41
- C=C(C)C(C)(S)C(=O)O → C=C(C)C(C)S.O=C=O: -8, 78
- CC/C(C)=C(/CC)OC=O → CC/C=C(\C)CC.O=C=O: -18, 74
- O=C1OCC(Cl)S1 → O=C=O.S=CCCl: 2, 56
- CC1(Br)CCOCOC1=O → CC1(Br)CCOC1.O=C=O: -17, 77